[R]C1OC1C(C)(C)C: computed barriers against R (electronic energies, gas phase; closed-shell steps only; lowest routes found; from a machine-learned potential)

R = hydroxy: CC(C)(C)[C@@H]1O[C@H]1O → CC(C)(C)CC(=O)O

R,barrier / kJ/mol,reaction energy / kJ/mol
H,255 ± 8,-88 ± 1
difluoromethyl,263 ± 9,-80 ± 3
oxiranyl,264 ± 9,-95 ± 2
hydroxy,265 ± 8,-168 ± 1
4-cyanophenyl,274 ± 10,-93 ± 4